Calculated reactions (gas phase, electronic energies; relative to separate molecules)

Start: CS/C(S)=N\Cl
* CSC(=S)NCl, activation energy 27.3 ± 0.4 kcal/mol
* CS.S=C=NCl, activation energy 34.3 ± 0.4 kcal/mol
Start: O=C=C=C=S.OC/C=C\Br
* O=C1C#CS[C@H](CO)[C@@H]1Br, activation energy 37.6 ± 0.7 kcal/mol
* O=C(C=C=S)OC/C=C\Br, activation energy 39.9 ± 0.7 kcal/mol
* O=C=CC(=S)C(Br)/C=C/O, activation energy 40.0 ± 0.7 kcal/mol
* O/C=C/C(Br)C(O)=C=C=S, activation energy 45.2 ± 0.7 kcal/mol
Start: C/C(=N\NO)ONO
* CC(=O)NNO.N=O, activation energy 13.2 ± 0.6 kcal/mol
* CC(=N)ONO.N=O, activation energy 47.9 ± 0.6 kcal/mol
Start: C[C@]1(S)C[C@@H]1C(=O)F
* CC(=S)CCC(=O)F, activation energy 49.4 ± 2.1 kcal/mol
* CC(=S)C/C=C(/O)F, activation energy 51.4 ± 0.6 kcal/mol
* CC(=S)C(C)C(=O)F, activation energy 62.5 ± 0.6 kcal/mol
* CC1(S)CC1=C=O.F, activation energy 65.1 ± 0.6 kcal/mol
* CC(S)(C=C=O)CF, activation energy 71.5 ± 0.6 kcal/mol
* CC1(S)C/C1=C(/O)F, activation energy 83.8 ± 0.6 kcal/mol
* C=C1CC1C(=O)F.S, activation energy 85.1 ± 0.6 kcal/mol
Start: N=C1CC(O)O1.N[C@]12C=C[C@H]1S2
* N[C@]1(N[C@]23C=C[C@H]2S3)C[C@@H](O)O1, activation energy 44.2 ± 0.8 kcal/mol
Start: CC(C)(Cl)C(O)CO
* CC(C)(O)C(Cl)CO, activation energy 53.6 ± 0.6 kcal/mol
* C=C(C)C(O)CO.Cl, activation energy 54.7 ± 0.6 kcal/mol
* CC(C)=C(O)CO.Cl, activation energy 60.1 ± 0.6 kcal/mol
* C=C(O)C(C)(C)Cl.O, activation energy 76.6 ± 0.6 kcal/mol
* CC(C)(Cl)/C=C/O.O, activation energy 77.2 ± 0.6 kcal/mol
* CC(C)Cl.O=CCO, activation energy 95.3 ± 0.6 kcal/mol
* CC(C)(Cl)C=O.CO, activation energy 104.2 ± 0.6 kcal/mol
Start: CC[C@H](C)[C@H](F)SC
* CC/C(C)=C/SC.F, activation energy 53.0 ± 0.6 kcal/mol
* CCC(C)C=S.CF, activation energy 86.0 ± 0.7 kcal/mol
* C.C/C=C/C.FC=S, activation energy 89.8 ± 2.1 kcal/mol
Start: CC[C@](N)(NC)[C@H](O)F
* CCC(N)(C=O)NC.F, activation energy 50.7 ± 0.6 kcal/mol
* CCC(=N)C(O)F.CN, activation energy 63.5 ± 0.6 kcal/mol
* C/C=C(\NC)C(O)F.N, activation energy 82.9 ± 0.6 kcal/mol
Start: CNCC(C)C=O
* C/C=C\O.C=NC, activation energy 42.2 ± 0.5 kcal/mol
* C/C=C/O.C=NC, activation energy 42.5 ± 0.5 kcal/mol
* C[C@H]1CN(C)[C@@H]1O, activation energy 46.4 ± 0.5 kcal/mol
* C=CCNC.C=O, activation energy 82.3 ± 0.6 kcal/mol
* C=NC.CCC=O, activation energy 99.0 ± 0.5 kcal/mol
Start: C[C@H]1NC=C[C@@H](C)N1
* C/C=N/C(C)/C=C\N, activation energy 55.0 ± 0.6 kcal/mol
* C/C=N/C(C)CC=N, activation energy 58.7 ± 0.6 kcal/mol
Start: N#CN(O)C/C(O)=C\Cl
* C=C(O)C(Cl)N=C=NO, activation energy 43.1 ± 0.7 kcal/mol
* N=C1ON1C/C(O)=C\Cl, activation energy 73.6 ± 0.6 kcal/mol
Start: C=COCC(N)CN
* C=C(N)CN.CC=O, activation energy 52.5 ± 0.6 kcal/mol
* C=C[NH2+]CC(N)C[O-], activation energy 57.3 ± 0.6 kcal/mol
* C=COCC(=C)N.N, activation energy 77.8 ± 0.6 kcal/mol
* C=COCC=N.CN, activation energy 81.3 ± 2.1 kcal/mol
* C=COC.N=CCN, activation energy 82.7 ± 0.6 kcal/mol
* C=C.NCC(N)C=O, activation energy 103.6 ± 0.7 kcal/mol
* C=COCCN.C=N, activation energy 112.5 ± 0.6 kcal/mol